Loss of hydrogen bromide, calculated (electronic energies, gas phase; products apart; closed-shell steps only; machine-learned potential, ±0.6 kcal/mol)

(reaction energy; kcal/mol)
C[C@]1(Br)N[C@@]1(O)S → Br.CC(=N)C(O)=S: -15.7
CCC(=C=C(C)C)C(Br)CC → Br.C/C=C\C(=C=C(C)C)CC: 21.7
CC[C@H](Br)[C@H](C)CC → Br.CC/C=C(\C)CC: 20.8
C[C@H]1C(CBr)=CO[C@@H]1O → Br.C=C(C=O)C(C)C=O: 17.5
CC[C@H](Br)[C@H](C)CC → Br.C/C=C/C(C)CC: 21.2
CC[C@]1(Br)SP[C@H]1C → Br.C/C=C1/SPC1C: 20.3
COC(C)=C=C(C)CC(O)Br → Br.COC(C)=C=C(C)CC=O: 13.8
BrP1CN2CC21 → Br.C1=PC2CN12: 41.6
CC[C@](C)(CO)[C@@H](O)Br → Br.CCC(C)(C=O)CO: 13.6
O=C(Br)C#CC[SiH3] → Br.O=C=C=C=C[SiH3]: 25.2
C=CCC(Br)(Br)CO → Br.C=CC/C(Br)=C\O: 18.8
CCC(O)(P)CBr → Br.CCCC(=O)P: 7.9